Easiest reactions found, calculated (gas phase, no zero-point energy; products apart, ions in contact)

reaction, barrier, reaction energy (kcal/mol)
C/C(=C\Cl)C(N)OC(=N)C=N>>C/C(C=N)=C\Cl.N=CC(N)=O,24 ± 1,0 ± 1
NC[C@H](Br)[C@@H](N)O>>N[C@@H](O)[C@H]1C[NH2+]1.[Br-],35 ± 1,+26 ± 1
NC[C@H](Br)[C@@H](N)O>>N.NCC(Br)C=O,41 ± 1,+14 ± 1
NC[C@H](Br)[C@@H](N)O>>NCC(O)C=[NH2+].[Br-],44 ± 1,+13 ± 1
NC[C@H](Br)[C@@H](N)O>>NCCC(N)(O)Br,51 ± 1,-1 ± 1
NC[C@H](Br)[C@@H](N)O>>NC(=O)CC[NH3+].[Br-],58 ± 1,-24 ± 1
NC[C@H](Br)[C@@H](N)O>>N=CC(Br)CN.O,61 ± 1,+15 ± 1
NC[C@H](Br)[C@@H](N)O>>N/C(O)=C/C[NH3+].[Br-],63 ± 1,-4 ± 1
CCC12O[B-]1(C)C2=[OH+]>>CB=O.CCC#CO,37 ± 1,+7 ± 1
CCC12O[B-]1(C)C2=[OH+]>>C=[B-]1[O+]=C(CC)C1O,60 ± 1,+34 ± 1
CCC12O[B-]1(C)C2=[OH+]>>CCC1(C=O)OB1C,63 ± 1,-11 ± 1
CCC12O[B-]1(C)C2=[OH+]>>CBOC(=C=O)CC,72 ± 1,-3 ± 1
CCC12O[B-]1(C)C2=[OH+]>>C.C=C1OB(C)C1=O,74 ± 1,+4 ± 1
O=C=NC1=CCC1S>>C=C/C(=C/S)N=C=O,32 ± 1,-10 ± 1
O=C=NC1=CCC1S>>O=C=N[C@]12CC[C@H]1S2,54 ± 1,+1 ± 1
O=C=NC1=CCC1S>>O=CN=C=CCC=S,58 ± 1,+23 ± 1
O=C=NC1=CCC1S>>OC1=NC2=CCC2S1,64 ± 1,+10 ± 1
O=C=NC1=CCC1S>>C/C=C(\C=S)N=C=O,67 ± 1,-12 ± 1
O=C=NC1=CCC1S>>O=C1NC2=CCC2S1,69 ± 1,-3 ± 1
C=NC(/C(N)=C\O)N(C)O>>C=NC(C(=[NH2+])CO)N(C)[O-],32 ± 1,+26 ± 1
C=NC(/C(N)=C\O)N(C)O>>CN(O)[C@H]1N(C)[C@]1(N)C=O,36 ± 1,+6 ± 1
C=NC(/C(N)=C\O)N(C)O>>C/N=C/C(N)=C\O.C=NO,49 ± 1,+2 ± 1
C=NC(/C(N)=C\O)N(C)O>>C=N/C=C(\N)CO.C=NO,53 ± 1,+6 ± 1
C=NC(/C(N)=C\O)N(C)O>>C=NC(N=C)/C(N)=C\O.O,67 ± 1,-20 ± 1
NN1CC=CC(=O)S1>>N=NC/C=C\C(O)=S,39 ± 1,+10 ± 1
NN1CC=CC(=O)S1>>N.O=c1cccns1,53 ± 1,-22 ± 1
NN1CC=CC(=O)S1>>NC1C=C([O-])[S+]=NC1,57 ± 1,+25 ± 2
NN1CC=CC(=O)S1>>C=C/C=C(/[O-])SN=[NH2+],57 ± 2,+44 ± 1
NN1CC=CC(=O)S1>>NN(S)/C=C\C=C=O,59 ± 1,+28 ± 1
NN1CC=CC(=O)S1>>N/N=C/C=C\C(O)=S,59 ± 2,-4 ± 1